Loss of methanol: 12 computed examples (electronic energies, gas phase; products apart; closed-shell steps only)

(reaction energy, barrier; kcal/mol)
COC(F)/C(C)=C\O | C/C(C=O)=C\F.CO | +14 ± 1 | 37 ± 1
CO[C@@]1(O)[C@H](/C=C/N)[C@@]1(N)Cl | CO.N/C=C/[C@H]1C(=O)[C@]1(N)Cl | +25 ± 1 | 49 ± 1
COC(C)(CCl)NO | C/C(CCl)=N\O.CO | +5 ± 1 | 53 ± 1
COSC(C)[SiH2]C | CO.C[SiH2]C(C)=S | +6 ± 1 | 53 ± 1
COC(N)C(=S)CCNN | CO.N=CC(=S)CCNN | +16 ± 1 | 62 ± 1
C/N=C(/C)C(=O)OC | C=NC(C)=C=O.CO | +44 ± 1 | 67 ± 1
C/C(P)=C(\C)C(Br)CO | CC(=P)/C(C)=C/Br.CO | +24 ± 1 | 69 ± 1
CCP(F)/C([SiH3])=C(/C)OC | C=C=C([SiH3])P(F)CC.CO | +29 ± 1 | 76 ± 1
CC/C(=C(\C)OC)C(C)C | C=C=C(CC)C(C)C.CO | +28 ± 1 | 77 ± 1
C/N=C(\CCO)CCC#N | C=NC(=C)CCC#N.CO | +27 ± 1 | 78 ± 2
CC(CF)PC(C)(C)CO | CC(C)=PC(C)CF.CO | +23 ± 1 | 81 ± 2
CCC(F)(CO)CO | C/C=C(\F)CO.CO | +29 ± 1 | 93 ± 2